Lowest calculated barriers found (gas phase, electronic energies; products apart; closed-shell steps only; ±0.6 kcal/mol)

C=CN(C#CCC)C(C)(C)Br

| product | reaction energy (kcal/mol) | barrier (kcal/mol) |
|---|---|---|
| CCC1=[C-][N+](C(C)(C)Br)=CC1 | +11 | 42 |
| C=C(C)Br.C=CN=C=CCC | +13 | 56 |
| C#C.CCC=C=NC(C)(C)Br | +24 | 65 |
| C=CC(=C=NC(C)(C)Br)CC | -20 | 86 |
| CCC#CN1CCCC1(C)Br | -18 | 113 |

---

OCC1CC=CCS1

| product | reaction energy (kcal/mol) | barrier (kcal/mol) |
|---|---|---|
| C=CC=C.OCC=S | +40 | 49 |
| C1C[C@H]2C[C@H](CO2)S1 | -9 | 58 |
| C1C[C@H]2CO[C@@H]1CS2 | -7 | 71 |
| C=C1CC=CCS1.O | +11 | 72 |
| OC/C=C/C=C\CS | +18 | 76 |
| C1=CCSCC1.C=O | +21 | 96 |

---

O=C1OCC=C=C1C(O)[SiH3]

| product | reaction energy (kcal/mol) | barrier (kcal/mol) |
|---|---|---|
| C=CC#CC(O)[SiH3].O=C=O | -29 | 21 |
| O=C1OCC=C[C@]12[SiH2][C@H]2O | -35 | 23 |
| O=C1C#CCCO1.O=C[SiH3] | +33 | 57 |

---

COC(=S)C=C=CO

| product | reaction energy (kcal/mol) | barrier (kcal/mol) |
|---|---|---|
| COC(=S)/C=C/C=O | -24 | 43 |
| COC1(S)C=C1C=O | +26 | 43 |
| COC(=S)/C=C\C=O | -21 | 48 |
| COC(S)=C=C=CO | +24 | 64 |

---

NS[C@H]1CC[C@H](N)O1

| product | reaction energy (kcal/mol) | barrier (kcal/mol) |
|---|---|---|
| N=CCCC(O)SN | +9 | 53 |
| N[C@H]1CC[C@H]([NH2+][S-])O1 | +15 | 60 |
| N.NC1CCC(=S)O1 | -5 | 61 |
| N/C=C/CC(O)SN | +14 | 63 |
| NS/C=C\CC(N)O | +11 | 91 |
| CCC(OC=N)SN | +7 | 100 |

---

CC(Cl)C(=O)P(C)C

| product | reaction energy (kcal/mol) | barrier (kcal/mol) |
|---|---|---|
| C=CC(=O)P(C)C.Cl | +19 | 60 |
| C/C(Cl)=C(\[O-])[PH+](C)C | +25 | 64 |
| C/C(Cl)=C(\O)P(C)C | +10 | 66 |
| C=PC.CC(Cl)C=O | +32 | 74 |
| CP(C)C(=O)CCCl | -1 | 76 |